Easiest reactions found, calculated (gas phase, no zero-point energy; reactants and products apart; closed-shell steps only)

Reactant: C/N=N/C(O)F.CNC1=C[C]S1
Product: CNC1=C[C@H](C/N=N/[C@H](O)F)S1
Barrier: 8.7 ± 0.9 kcal/mol
Reaction energy: -65.9 ± 0.8 kcal/mol

Reactant: CC1=C2CCC(C)(C=N1)O2
Product: CC1=CN=C(C)C2(CC2)O1
Barrier: 29.7 ± 0.7 kcal/mol
Reaction energy: -17.8 ± 0.7 kcal/mol

Reactant: CC1=C2CCC(C)(C=N1)O2
Product: CC1=CN=C(C)C(=O)CC1
Barrier: 42.2 ± 2.1 kcal/mol
Reaction energy: -36.7 ± 0.7 kcal/mol

Reactant: CC1=C2CCC(C)(C=N1)O2
Product: C=C1O[C@]2(C)C[C@@H]2N=C1C
Barrier: 44.1 ± 2.1 kcal/mol
Reaction energy: -14.7 ± 0.7 kcal/mol

Reactant: CC1=C2CCC(C)(C=N1)O2
Product: CC1=NCC2(C)CC=C1O2
Barrier: 47.4 ± 0.7 kcal/mol
Reaction energy: -0.3 ± 0.7 kcal/mol

Reactant: CC1=C2CCC(C)(C=N1)O2
Product: CC1=N[C@H]2[C@@H]3C[C@@]2(C)O[C@H]13
Barrier: 77.7 ± 2.1 kcal/mol
Reaction energy: -20.8 ± 0.7 kcal/mol

Reactant: BN1CCCC1C
Product: B=NC(C)CCC
Barrier: 79.9 ± 0.5 kcal/mol
Reaction energy: 10.4 ± 0.5 kcal/mol

Reactant: BN1CCCC1C
Product: BNCCCC=C
Barrier: 87.8 ± 0.5 kcal/mol
Reaction energy: 14.5 ± 0.5 kcal/mol

Reactant: BN1CCCC1C
Product: BNCC/C=C/C
Barrier: 102.2 ± 0.5 kcal/mol
Reaction energy: 11.3 ± 0.5 kcal/mol

Reactant: BN1CCCC1C
Product: BN(C=C)CCC
Barrier: 114.8 ± 0.5 kcal/mol
Reaction energy: 14.9 ± 0.5 kcal/mol

Reactant: CSP1[C@@H](C)[C@H]1C
Product: C/C=P/SC.C=C
Barrier: 98.3 ± 0.5 kcal/mol
Reaction energy: 27.6 ± 0.5 kcal/mol